Calculated reactions and barriers (gas phase, electronic energies; reactants and products apart; closed-shell steps only)

Cc1ccc(/C=[CH:1]/[CH:2](F)[F:3])cc1>>Cc1ccc(C=[C:1]=[CH:2]F)cc1.[FH:3]
broken C1–H4, C2–F3; formed F3–H4
ΔE = 1.52 ± 0.04 eV, barrier 3.47 ± 0.04 eV

---

O=[S:3](=O)([O:2]C=[CH2:1])[OH:4]>>C([CH3:1])=[O:2].O=[S:3](=O)=[O:4]
broken O2–S3, O4–H5; formed C1–H5
ΔE = 0.58 ± 0.02 eV, barrier 1.15 ± 0.02 eV

C=C[O:1][S:2](=O)(=O)[OH:3]>>C=C[OH:1].O=[S:2](=O)=[O:3]
broken O1–S2, O3–H4; formed O1–H4
ΔE = 0.98 ± 0.02 eV, barrier 1.70 ± 0.02 eV

O=S(O)([O:3][CH:1]=[CH2:2])=[O:4]>>O=S(O)(=[O:3])[OH:4].[CH:1]#[CH:2]
broken C1–O3, C2–H5; formed O4–H5
ΔE = 1.25 ± 0.02 eV, barrier 2.36 ± 0.02 eV

O=[S:3](=O)(O)[O:2]C=[CH2:1]>>O=[S:3](=O)(O)[CH2:1]C=[O:2]
broken O2–S3; formed C1–S3
ΔE = -0.45 ± 0.02 eV, barrier 2.92 ± 0.02 eV

---

OCC[CH:1]=[CH2:2].[N+](#[CH:3])[O-:4]>>OCC[CH:1]1[CH2:2][CH:3]=N[O:4]1
formed C1–O4, C2–C3
ΔE = -2.04 ± 0.02 eV, barrier 0.57 ± 0.03 eV

OCC[CH:2]=[CH2:1].[N+](#[CH:3])[O-:4]>>OCC[CH:2]1[CH2:1][O:4]N=[CH:3]1
formed C1–O4, C2–C3
ΔE = -1.88 ± 0.02 eV, barrier 0.63 ± 0.03 eV

C=CCC[OH:1].[N+](#[CH:2])[O-:3]>>C=CCC[O:1]/[CH:2]=N\[OH:3]
broken O1–H4; formed O1–C2, H4–O3
ΔE = -1.15 ± 0.02 eV, barrier 1.12 ± 0.02 eV

C=[CH:1]CCO.[N+](#[CH:2])[O-:3]>>C=[C:1](CCO)[O:3]N=[CH2:2]
broken C1–H4; formed C1–O3, H4–C2
ΔE = -1.11 ± 0.02 eV, barrier 2.05 ± 0.09 eV

C=CCCO.[N+](#[CH:1])[O-:2]>>C=CCCO.[N+](#[C-:1])[OH:2]
broken C1–H3; formed O2–H3
ΔE = 0.64 ± 0.03 eV, barrier 2.38 ± 0.02 eV

OCC[CH:2]=[CH2:1].[O-][N+]#[CH:3]>>[O-][N+]#[C:3][CH2:1][CH2:2]CCO
broken C3–H4; formed C1–C3, C2–H4
ΔE = -1.20 ± 0.02 eV, barrier 2.82 ± 0.03 eV